Calculated reaction path (gas phase, no zero-point energy; ±0.03 eV)

C#CC1NOCC=C1CC → C#C/C=C(\C=C)CC.N=O (retro-[4+2] cycloaddition)

Reactant (Å):
C 0.536 1.628 -2.497
C 0.736 0.738 -1.710
C 1.012 -0.324 -0.739
N 2.261 0.039 -0.056
O 2.472 -0.855 1.027
C 1.498 -0.674 2.043
C 0.104 -0.714 1.501
C -0.152 -0.577 0.200
C -1.533 -0.695 -0.385
C -2.322 0.613 -0.321
H 0.355 2.404 -3.198
H 1.215 -1.244 -1.296
H 2.141 0.966 0.354
H 1.690 0.263 2.582
H 1.663 -1.496 2.740
H -0.703 -0.896 2.201
H -2.079 -1.472 0.151
H -1.454 -1.021 -1.424
H -1.798 1.408 -0.846
H -3.305 0.490 -0.773
H -2.460 0.922 0.714

Transition state (Å), 2.12 eV above it:
C 1.574 2.685 -0.436
C 1.072 1.592 -0.559
C 0.493 0.303 -0.779
N 2.231 -0.736 -0.336
O 2.187 -1.194 0.840
C 1.032 0.071 2.067
C -0.131 -0.395 1.484
C -0.390 -0.327 0.113
C -1.451 -1.210 -0.485
C -2.579 -0.411 -1.133
H 1.993 3.654 -0.319
H 0.355 0.069 -1.828
H 2.810 0.125 -0.330
H 1.597 0.891 1.658
H 1.266 -0.214 3.083
H -0.757 -1.060 2.066
H -1.855 -1.866 0.286
H -0.982 -1.855 -1.234
H -2.197 0.234 -1.922
H -3.323 -1.076 -1.570
H -3.075 0.221 -0.397

Product (Å), at 1.32 eV:
C 2.157 2.459 -0.469
C 1.331 1.599 -0.675
C 0.401 0.578 -1.011
N 2.741 -1.468 -0.188
O 2.864 -1.607 1.008
C 0.509 0.536 2.097
C -0.425 0.010 1.295
C -0.380 -0.126 -0.163
C -1.345 -1.132 -0.736
C -2.786 -0.625 -0.718
H 2.866 3.224 -0.268
H 0.327 0.355 -2.069
H 2.916 -0.459 -0.420
H 1.431 0.950 1.722
H 0.361 0.540 3.168
H -1.306 -0.418 1.760
H -1.276 -2.057 -0.159
H -1.054 -1.371 -1.759
H -2.883 0.269 -1.333
H -3.464 -1.384 -1.104
H -3.108 -0.372 0.291

Changing bonds at start, saddle and product (Å; atoms numbered as listed): C3-N4 1.47, 2.07, 3.22; O5-C6 1.42, 2.11, 3.36